Calculated relative energies of isomers, kcal/mol (gas phase, no zero-point energy; best shapes found; from a machine-learned potential, ±0.5 kcal/mol)

isomer,energy
C=C=CC(=O)CN,0.0
C=C/C=C(/[O-])C=[NH2+],4.8
C=C1C=C([O-])C[NH2+]1,5.3
C=C=C/C(O)=C\N,10.6
C=C1C=C(CN)O1,16.8
C=C=C=C(O)CN,20.0

---

isomer,energy
C/[N+]([S-])=N/CN,0.0
C=NN(C)SN,3.6
CN1N(C)S1=N,35.7

---

isomer,energy
O=C(F)N1NCCCC1Cl,0.0
O=C(F)N[C@H](Cl)C[C@@H]1CN1,1.7
C[C@H]1C[C@H](Cl)N(C(=O)F)N1,3.3
C=CCC(Cl)N(N)C(=O)F,15.7
C=CC[C@H](Cl)N1N[C@]1(O)F,50.0
C=CC[C-](Cl)N([NH3+])C(=O)F,86.1

---

isomer,energy
C=C1CCC(C)N1S,0.0
C=C(C)N1SC1(C)C,16.5
C=C(C)N(S)C(=C)C,19.6

---

isomer,energy
CNC(=S)OOCBr,0.0
CNC1(Br)OOCS1,8.2
C/N=C(\Br)OOCS,14.8

---

isomer,energy
CC1CCSC1=P,0.0
P=C1CCCCS1,3.0
PCC1=CCCS1,5.3
P[C@]12C[C@H]1CCS2,15.1
P=C1CC1CCS,39.4

---

isomer,energy
COC(C=C=N)CBr,0.0
COC(C)(Br)C#CN,7.6
COC(C#CN)CBr,12.5

---

isomer,energy
C[C@@H]1SC=N[C@H]1F,0.0
C[C@@H]1N=CS[C@H]1F,1.0
CC(CF)N=C=S,3.3
C/C=C(F)\N=C/S,19.9
C=CC(F)/N=C/S,23.2
C=CC(F)/N=C\S,25.7
C[C@H]1[C@H](F)N1C=S,32.8

---

isomer,energy
COC(=N)C(C)N,0.0
COC(C)(N)C=N,12.5
C=C(OC)C(N)N,15.7
CO[C@]1(C)N[C@@H]1N,25.6

---

isomer,energy
CBN(C)N=N,0.0
CBN(C)[NH+]=[N-],24.0
C[BH2-]N(C)[N+]#N,36.9